Isomers, calculated energies in kcal/mol (gas phase, no zero-point energy; best shapes found; ±0.6 kcal/mol)

isomer,energy
C/C=N/C=C(\C)OCO,0.0
C=C(/C=N/CC)OCO,4.1
CCN1C=C(OCO)C1,27.0

---

isomer,energy
CC1(C)CC=C(S)C1=O,0.0
CC1(C)CCC(=S)C1=O,9.3
C=C(C)CCC(=S)C=O,29.8
C=CC(C)(C)C(=O)C=S,34.4

---

isomer,energy
C=C1C[C@H](Cl)N[C@H]1C,0.0
C/C=C(\C)CC(=N)Cl,4.8
C/C=C(/CCl)CC=N,12.5
C[C@@H]1N2[C@@H](Cl)C[C@@]12C,29.5
C[C@@H]1N2[C@@H](Cl)C[C@]12C,32.7

---

isomer,energy
CCC1=CCC(=S)O1,0.0
C=CC1(CC)SC1=O,15.1
C=CC1(CC)OC1=S,31.4

---

isomer,energy
CP(C)C(=C=O)CF,0.0
CP(C)[C@H]1C(=O)[C@@H]1F,29.8
CP(C)C1=C(O)C1F,34.7
CP(C)/C([C]O)=C/F,57.9

---

isomer,energy
CCC[C@]12CNC[C@H]1NC=N2,0.0
CCC[C@@]1(C=N)N=CN[C@@H]1C,7.7
CCCC1(NC=N)C=CNC1,13.4
CCCC1(CNC)C=NC=N1,16.7